Computed activation energies (gas phase, no zero-point energy; relative to separate molecules; closed-shell steps only; machine-learned potential)

Start: C[C@H]1/C(=C/ON)C[C@H]1C

| product | barrier (kcal/mol) |
|---|---|
| C[C@H]1[C@H]([C@H]2NO2)C[C@H]1C | 80.4 ± 0.7 |

* * *

Start: C=CC(=O)PF.O=N[C@H]1O[C@@H]1Cl

| product | barrier (kcal/mol) |
|---|---|
| C=CC(=O)P(F)ON[C@H]1O[C@@H]1Cl | 25.8 ± 2.2 |
| C=C[C@](O)(O/N=C1/O[C@@H]1Cl)PF | 35.6 ± 0.8 |
| O=N[C@H]1O[C@@]1(Cl)C/C=C(\O)PF | 42.5 ± 0.8 |